Isomers by computed energy, kcal/mol (electronic energies, gas phase; best shapes found)

C=C(C)[C@H]1NC(=O)[C@@H]1Cl  0.0
CC1=CN/C(=C\Cl)OC1  9.7 ± 0.6
C=C(C)[C@H]1N=C(O)[C@@H]1Cl  14.7 ± 0.6
C=C(C)[C@@H]1[C@@H](Cl)N1C=O  20.6 ± 0.6

CC(=O)NCC(N=C=O)S(C)(=O)=O  0.0
CC(=O)N[C@H]1C(=O)N[C@@H]1S(C)(=O)=O  7.5 ± 0.9
C/C([O-])=N/[C@H]1C(O)=[NH+][C@@H]1S(C)(=O)=O  56.4 ± 0.9
CC(=O)NC1C(=O)NC1=S(C)(=O)O  61.2 ± 0.9

C=C(C)/C(=N/[SiH2]C)SC  0.0
C=C(C)/C(=N\C[SiH3])SC  27.6 ± 0.6
C=N/C(SC)=C(/C)C[SiH3]  28.1 ± 0.6
CSC(=C(C)C)N1C[SiH2]1  34.5 ± 0.6

COCCC(C)N=C=O  0.0
COC[C@H]1C(=O)N[C@H]1C  10.1 ± 0.6
C/C=[NH+]\C([O-])=C\COC  47.9 ± 0.6

C#CCC(CF)N=C=O  0.0
C=C=CC(CF)N=C=O  0.2 ± 0.6
C#C[C@H]1C(=O)N[C@@H]1CF  9.1 ± 0.6
C#C/C=C([O-])/[NH+]=C/CF  37.8 ± 0.6

CS[C@H]1NC(=O)[C@H]1CO  0.0
CS[C@H]1N=C(O)[C@H]1CO  15.7 ± 0.6
CSC(N)C(=C=O)CO  16.7 ± 0.6
CS[C@H]1N[C@@]2(O)OC[C@@H]12  28.0 ± 0.6

NCC1CCOC1=O  0.0
O=C=NCCCCO  11.1 ± 0.6
O=C1NCC1CCO  14.9 ± 0.6
O[C@]12NC[C@H]1CCO2  27.3 ± 0.6
OCCC1=C(O)NC1  44.3 ± 0.6
C=[NH+]/C([O-])=C\CCO  53.3 ± 0.6

CC#C/N=C(/Br)C(=O)Br  0.0
C=CC#[N+]/C(Br)=C(/[O-])Br  3.1 ± 0.6
CC(Br)=C=NC(Br)=C=O  4.8 ± 0.6
C=C=C=NC(Br)C(=O)Br  7.1 ± 0.6
C=C=C=N/C(Br)=C(\O)Br  15.5 ± 0.6
C=C=C1N=C(Br)C1(O)Br  17.1 ± 0.6
CC1=C=NC(Br)(Br)C1=O  26.2 ± 2.1

CC(F)N=C=O  0.0
N=CCC(=O)F  5.8 ± 0.4
O=C1CC(F)N1  8.0 ± 0.4
NC(F)C=C=O  20.2 ± 0.4
OC1=NC(F)C1  24.7 ± 0.4
OC1=CC(F)N1  40.9 ± 0.4

CNC[C@]1([C@H](C)Cl)CS1  0.0
CNC/C(CS)=C(\C)Cl  4.8 ± 0.6
C[C@H](Cl)[C@]1(CS)CN1C  14.5 ± 0.6